Lowest calculated barriers found (gas phase, no zero-point energy; products apart; machine-learned potential)

Reactant: NBC(=C=NS)SN
Product: NBN.S=C=C=NS
Reaction energy: 6.8 ± 2.1 kcal/mol
Barrier: 38.0 ± 0.6 kcal/mol

Reactant: NBC(=C=NS)SN
Product: N=S.NBC#CNS
Reaction energy: 52.1 ± 2.1 kcal/mol
Barrier: 49.9 ± 0.6 kcal/mol

Reactant: NBC(=C=NS)SN
Product: N/[BH-]=C1/[S+]2NC12NS
Reaction energy: 0.8 ± 0.6 kcal/mol
Barrier: 71.0 ± 0.6 kcal/mol